Calculated reaction energies (gas phase, electronic energies; ±3 kJ/mol)

product, reaction energy (kJ/mol)

**C[C@@H]1C(F)=C(O)N(C)[C@@H]1N**
CC1C(F)=C([O-])[NH+](C)C1N	57
CN/C(O)=C(/F)C(C)C=N	44

**C=C(CO)/N=C(/F)OC**
CC/C(CO)=N\C(=O)F	-135